[R]C1CO1 with hydroxyborane: computed barriers against R (gas phase, electronic energies; relative to separate molecules; lowest routes found)

R = phenoxy: BO.c1ccc(OC2CO2)cc1 → CC(OBO)Oc1ccccc1

R,barrier / kJ/mol,reaction energy / kJ/mol
4-chlorophenyl,154 ± 4,-326 ± 4
methoxy,156 ± 2,-342 ± 2
benzyl,160 ± 4,-332 ± 4
chloromethyl,162 ± 2,-336 ± 2
H,163 ± 2,-335 ± 1
phenoxy,176 ± 4,-332 ± 4